Substituent effects on [R]C1=CC(=O)NC1=O with hydrogen sulfide (addition), calculated (gas phase, electronic energies; relative to separate molecules; lowest routes found; ±0.03 eV)

R = cyclopropyl: O=C1C=C(C2CC2)C(=O)N1.S → O=C1C=C(C2CC2)C(O)(S)N1

| R | barrier (eV) | reaction energy (eV) |
|---|---|---|
| H | 1.42 | 0.13 |
| acetyl | 1.47 | -0.06 |
| cyclopropyl | 1.50 | 0.16 |
| ethyl | 1.50 | 0.13 |
| fluoro | 1.55 | 0.05 |
| 2-thienyl | 1.58 | 0.16 |